Calculated reactions (gas phase, electronic energies; ±3 kJ/mol)

reaction, barrier (kJ/mol)
CC(O)C1=C=CCCN1C -> C[C@H]1O[C@@]12C=CCCN2C | 54
CC(O)C1=C=CCCN1C -> C#C/C(=N/C)C(C)O.C=C | 214
CC(O)C1=C=CCCN1C -> C/N=C/CC=C=CC(C)O | 297
CC(O)C1=C=CCCN1C -> C=CC1=C=CCCN1C.O | 303
CC(O)C1=C=CCCN1C -> CC=O.CN1C=C=CCC1 | 382